Computed reactions, easiest found (gas phase, electronic energies; reactants and products apart; from a machine-learned potential)

reaction, reaction energy, barrier (kcal/mol)
O=C1ON(O)C1Cl >> O/N=C/Cl.O=C=O  -51.4 ± 0.5  23.7 ± 0.5
O=C1ON(O)C1Cl >> O/N=C\Cl.O=C=O  -54.0 ± 0.5  23.9 ± 0.5
O=C1ON(O)C1Cl >> O=NC(Cl)C(=O)O  -24.6 ± 0.5  48.2 ± 0.5
[BH3-]/[O+]=C\C=C\C(N)=O >> BO/C=C\CC(N)=O  -41.0 ± 0.6  12.1 ± 0.6
CC#C[C@@](C)(CN)O[C@H](C)N >> CC(N)=O.CC=C=C(C)CN  -8.9 ± 0.8  50.0 ± 0.8
CC#C[C@@](C)(CN)O[C@H](C)N >> CC1=C[C@@](C)(CN)O[C@H](C)N1  -31.4 ± 0.8  80.0 ± 0.8
CC#C[C@@](C)(CN)O[C@H](C)N >> CC(C)=C=C(C)CN.NC=O  -5.9 ± 0.8  86.0 ± 0.8
C=C(N=S)C1C=C=NOC1 >> C=C(/C=C/C#N)N=S.C=O  -59.6 ± 2.1  1.8 ± 2.1
C=C(N=S)C1C=C=NOC1 >> C=C(/C=C\C#N)N=S.C=O  -58.6 ± 2.1  3.5 ± 2.1
ClC#CN1C=NO1.OC1CON1 >> Cl[C@@H](O[C@H]1CON1)c1ncno1  -124.3 ± 0.8  38.9 ± 0.9
C=C(O)NC(C)(F)C(=C)CC >> CC/C(CCC(=N)O)=C(/C)F  -14.5 ± 0.8  33.4 ± 0.8
C=C(O)NC(C)(F)C(=C)CC >> C=C=NC(C)(F)C(=C)CC.O  21.5 ± 0.8  61.6 ± 0.8
C=C(O)NC(C)(F)C(=C)CC >> CC[C@@]1(C)CC(O)=N[C@@]1(C)F  -33.4 ± 0.8  66.8 ± 0.8
C=C(O)NC(C)(F)C(=C)CC >> C=C(O)N1[C@](C)(CC)[C@]1(C)F  10.2 ± 0.8  71.0 ± 2.1
C=C(O)NC(C)(F)C(=C)CC >> C#CNC(C)(F)C(=C)CC.O  34.6 ± 0.8  89.9 ± 0.8